[1,3] shift of a group, calculated (electronic energies, gas phase; closed-shell steps only; machine-learned potential)

(barrier; kcal/mol)
- CN1C[C@H]2C[C@]1(C)C2=C=S → CC1=C2C(=S)CC2CN1C: 33.0 ± 2.1
- N=C=C(O)OC=O → N=C(C=O)C(=O)O: 37.8 ± 0.5
- CC1=N[C@]2(C)C[C@@]1(C)O2 → CC1=C(C)N2CC2(C)O1: 38.5 ± 2.1
- C/C=C1\NCCC(=S)O1 → CC1C(=O)NCCC1=S: 48.3 ± 0.6
- CC(C)(C)/C=C/C(=O)C[N+](=O)[O-] → C=[N+]([O-])OC(=O)/C=C/C(C)(C)C: 49.1 ± 0.8
- FC(Cl)(Cl)C#COCCl → O=C=C(CCl)C(F)(Cl)Cl: 49.7 ± 2.1
- C=C=C=C(N)OC → C=C=C(C)C(N)=O: 52.7 ± 0.5
- COCCC(Cl)C#CS → COCCC=C=C(S)Cl: 52.9 ± 0.6
- N#CC(O)(Cl)CF → OC(=C=NCl)CF: 65.6 ± 2.1
- C=C(C)O/C(=C\C)SCC → C/C=C(\CC(C)=O)SCC: 68.1 ± 0.7
- COC(=C=C=S)N(C)C → C/N=C(\OC)C(C)=C=S: 69.2 ± 0.7
- C[C@H]1C=CN[C@@H]1C → C[C@H]1[C@@H](C)[C@@H]1C=N: 70.8 ± 2.1
- CC=C=C(Cl)SC → C/C=C(/C)C(=S)Cl: 71.3 ± 0.5
- CC1(C)COCC1=C=O → CC(=O)C1=C(C)COC1: 85.9 ± 0.4
- FC=C=NCCl → C#CN(F)CCl: 96.3 ± 2.0